Lowest calculated barriers found (gas phase, electronic energies; reactants and products apart)

reaction, barrier, reaction energy (kcal/mol)
C[SiH2]C(O)=S.O=C1ONC1O>>C[SiH2]C(=O)S[C@@]1(O)ON[C@@H]1O,11 ± 1,-3 ± 1
C[SiH2]C(O)=S.O=C1ONC1O>>C[Si@@H](ON[C@@H](O)C=O)C(O)=S,37 ± 1,-39 ± 1
C#C[C@@H]1CN2C[C@@]12C>>C#C/C=C(\C)CN=C,53 ± 2,-18 ± 1
C#C[C@@H]1CN2C[C@@]12C>>C=C=CCN1CC1=C,56 ± 1,8 ± 1
C#C[C@@H]1CN2C[C@@]12C>>C#CC1CNCC1=C,65 ± 1,-25 ± 1
C#C[C@@H]1CN2C[C@@]12C>>C#CC=C.CC1=NC1,69 ± 2,20 ± 1
C#C[C@@H]1CN2C[C@@]12C>>[CH]N1C[C@@H](C#C)[C@H]1C,76 ± 1,24 ± 1
CSP1CC2OC(Cl)=C(O1)S2>>CSP1C[C@@H]2S[C@]2(C(=O)Cl)O1,21 ± 1,-52 ± 1
CSP1CC2OC(Cl)=C(O1)S2>>CSP1CC=[O+]C(Cl)=C([S-])O1,44 ± 2,5 ± 1
CSP1CC2OC(Cl)=C(O1)S2>>C=PSC.[O-]c1[s+]coc1Cl,47 ± 2,19 ± 1
CSP1CC2OC(Cl)=C(O1)S2>>Cl[C@@]12CSP3C[C@@H](O1)S[C@@H]2O3,78 ± 2,-59 ± 1
CC(=C=N)CO.FOC1CO1>>CC(=C=NCC(O)OF)CO,54 ± 1,-37 ± 1